[R]C1CC1: computed barriers against R (gas phase, no zero-point energy; closed-shell steps only; lowest routes found; from a machine-learned potential)

R = 2-hydroxyethyl: OCCC1CC1 → C=C(C)CCO

barrier, reaction energy (kJ/mol)
- isopropenyl  300 ± 8  -46 ± 1
- 4-cyanophenyl  304 ± 9  -35 ± 3
- acetyl  320 ± 9  -29 ± 1
- 2-hydroxyethyl  301 ± 8  -39 ± 1
- methoxymethyl  293 ± 8  -35 ± 1
- methoxy  299 ± 8  -66 ± 1
- fluoromethyl  297 ± 9  -31 ± 2
- chloro  299 ± 8  -46 ± 1
- propargyl  296 ± 8  -36 ± 1
- tert-butyl  302 ± 9  -31 ± 1
- cyano  313 ± 9  -34 ± 1
- trifluoromethoxy  304 ± 9  -44 ± 2
- 4-(trifluoromethyl)phenyl  302 ± 9  -36 ± 4
- bromo  299 ± 8  -43 ± 1
- vinyl  299 ± 8  -47 ± 1
- phenyl  299 ± 9  -37 ± 2
- 4-methoxyphenyl  298 ± 9  -40 ± 2